Computed activation energies (electronic energies, gas phase; ±2 kJ/mol)

Reactions of CC1C=C=NSP1
* C/C=C/C#N.P=S, barrier 5 kJ/mol  (retro-[4+2] cycloaddition)
* CC(C=C=N)P=S, barrier 148 kJ/mol